Lowest calculated barriers found (gas phase, no zero-point energy; products apart; closed-shell steps only; machine-learned potential)

CCC(=S)C(O)C(C)C
- CC/C(S)=C(\O)C(C)C: activation energy 251 ± 3 kJ/mol, reaction energy 7 ± 3 kJ/mol  ([1,3] hydrogen shift)
- C/C=C(/S)C(O)C(C)C: activation energy 252 ± 3 kJ/mol, reaction energy 23 ± 3 kJ/mol  ([1,3] hydrogen shift)
- CC(C)C=O.CCC=S: activation energy 334 ± 9 kJ/mol, reaction energy 81 ± 3 kJ/mol
- CCC.CCC(=S)C=O: activation energy 383 ± 3 kJ/mol, reaction energy 74 ± 3 kJ/mol

C=CC1=C(N)CN1N
- C=C/C(=N\N)C(=C)N: activation energy 86 ± 2 kJ/mol, reaction energy -98 ± 2 kJ/mol  (ring opening)
- C/C=C1\C(=N)CN1N: activation energy 142 ± 2 kJ/mol, reaction energy -29 ± 2 kJ/mol  ([1,5] hydrogen shift)
- CC=C=C(N)CN=N: activation energy 214 ± 3 kJ/mol, reaction energy 2 ± 2 kJ/mol
- C=CC1=NCC1=N.N: activation energy 268 ± 2 kJ/mol, reaction energy -63 ± 2 kJ/mol  (loss of ammonia)
- C=CC(=C=N)N(C)N: activation energy 399 ± 2 kJ/mol, reaction energy 19 ± 2 kJ/mol